Calculated reactions (gas phase, electronic energies; relative to separate molecules; machine-learned potential)

**COCBS.ClC1=C(Cl)B1**
→ COC[BH-]1[SH+]BC(Cl)=C1Cl: activation energy 17.7 ± 0.7 kcal/mol
→ COCBSB/C(Cl)=C/Cl: activation energy 34.3 ± 0.8 kcal/mol
→ COCBSB1C(Cl)=C1Cl.[H][H]: activation energy 37.3 ± 0.7 kcal/mol
→ COCB(S)Cl.ClC1=CB1: activation energy 39.9 ± 0.7 kcal/mol
→ COC(BS)B/C(Cl)=C/Cl: activation energy 47.3 ± 0.7 kcal/mol

**O=C(F)C1CC2=C(C2)O1**
→ C=C1[C]OC(C(=O)F)C1: activation energy 8.9 ± 0.6 kcal/mol

**CC1=CC=NCC1(C)C**
→ CC1C=CN=CC1(C)C: activation energy 43.5 ± 0.6 kcal/mol
→ CC1=C[CH-][NH+]=CC1(C)C: activation energy 64.6 ± 0.6 kcal/mol
→ C[C@]12CNC=C[C@@]1(C)C2: activation energy 68.0 ± 0.7 kcal/mol
→ CC1(C)C=N[C@H]2C[C@]21C: activation energy 68.4 ± 0.6 kcal/mol
→ CC1(C)CN2C=CC21C: activation energy 70.3 ± 0.6 kcal/mol
→ CC1(C)CN=C[C@H]2C[C@H]21: activation energy 70.6 ± 2.1 kcal/mol
→ C=NC/C=C(/C)C(=C)C: activation energy 85.3 ± 0.6 kcal/mol

**CC(=C=O)PO.Nc1ncsc(=O)n1**
→ CC(=C=O)P(O)N1CSC(=O)N=C1N: activation energy 36.1 ± 1.0 kcal/mol
→ C/C(=P\O)C(=O)OC1=NC(N)N=CS1: activation energy 39.1 ± 1.0 kcal/mol
→ CC(PO)C(=O)Nc1ncsc(=O)n1: activation energy 39.3 ± 1.0 kcal/mol

**C/N=C1/C(C)CCN1O**
→ C/N=C1/C(C)CC[NH+]1[O-]: activation energy 49.4 ± 0.6 kcal/mol
→ C/N=C1\N=CCC1C.O: activation energy 58.0 ± 0.6 kcal/mol
→ CN[C@]12ON1CC[C@H]2C: activation energy 65.9 ± 0.6 kcal/mol

**CC(=N)NC=O**
→ CC#N.N=CO: activation energy 36.6 ± 0.4 kcal/mol
→ C/C(N)=N\C=O: activation energy 41.2 ± 0.4 kcal/mol
→ CC(=N)/N=C/O: activation energy 45.2 ± 0.5 kcal/mol
→ CC(=N)OC=N: activation energy 57.0 ± 0.5 kcal/mol
→ CC(=N)N=C=O.[H][H]: activation energy 87.0 ± 0.4 kcal/mol